Lowest calculated barriers found (gas phase, electronic energies; products apart; machine-learned potential)

# CN(C)CNC(=O)CC=O

| product | reaction energy (kJ/mol) | barrier (kJ/mol) |
|---|---|---|
| C[NH+](C)C/N=C(\[O-])CC=O | +112 ± 3 | 171 ± 3 |
| C=CO.CN(C)CN=C=O | +106 ± 3 | 192 ± 3 |
| CN(C)CNC(=O)/C=C/O | +21 ± 3 | 272 ± 3 |
| CC=O.CN(C)CN=C=O | +67 ± 3 | 352 ± 3 |

# CC(=O)OCNC(=O)COP(=O)(O)O

| product | reaction energy (kJ/mol) | barrier (kJ/mol) |
|---|---|---|
| C=NC(=O)COP(=O)(O)O.CC(=O)O | +117 ± 4 | 141 ± 4 |
| CC(=O)OCN=C=O.COP(=O)(O)O | +106 ± 4 | 428 ± 4 |

# CNC(=O)CN=[N+]=[N-]

| product | reaction energy (kJ/mol) | barrier (kJ/mol) |
|---|---|---|
| CNC(=O)C=N.N#N | -220 ± 2 | 164 ± 9 |
| CNC(=O)/C=N/N=N | +48 ± 2 | 253 ± 2 |
| C=N/N=N\C(=O)NC | +82 ± 2 | 278 ± 2 |
| C=C(NC)ON=[N+]=[N-] | +288 ± 2 | 308 ± 2 |
| CN=[N+]=NCC(=N)[O-] | +246 ± 2 | 471 ± 9 |

# CC(C)CNC(=O)C[N+](=O)[O-]

| product | reaction energy (kJ/mol) | barrier (kJ/mol) |
|---|---|---|
| C=[N+]([O-])O.CC(C)CN=C=O | +130 ± 3 | 205 ± 3 |
| CC(C)C/N=C1/CO1.O=NO | +245 ± 3 | 251 ± 3 |
| CC(C)CNC(=O)/C=[N+](\[O-])O | +33 ± 3 | 266 ± 3 |
| CC(C)CNC(=O)CON=O | +3 ± 3 | 271 ± 3 |
| C=[N+]([O-])OC(=O)NCC(C)C | +65 ± 3 | 278 ± 3 |
| CC(C)C[NH+]([O-])C(=O)CN=O | +266 ± 3 | 381 ± 3 |